Easiest reactions found, calculated (electronic energies, gas phase; ±2 kJ/mol)

reactant: C=C1C(C)=NPC1C
product: C=C1[C-](C)[NH+]=PC1C
barrier: 219 kJ/mol
reaction energy: +60 kJ/mol

reactant: C=C1C(C)=NPC1C
product: CC1=C(C)C(C)P=N1
barrier: 237 kJ/mol
reaction energy: -5 kJ/mol

reactant: C=C1C(C)=NPC1C
product: C=C1NPC(C)C1=C
barrier: 292 kJ/mol
reaction energy: +20 kJ/mol

reactant: C=C1C(C)=NPC1C
product: C/C(N=P)=C1\CC1C
barrier: 308 kJ/mol
reaction energy: +192 kJ/mol